Lowest calculated barriers found (gas phase, no zero-point energy; relative to separate molecules; products apart, ions in contact; closed-shell steps only)

From C=C(N)O/C=C/O
→ CC(=[NH2+])O/C=C/[O-]: ΔE = 16.7 ± 0.5 kcal/mol, barrier 53.4 ± 0.5 kcal/mol  ([1,6] hydrogen shift)
→ C=C=N.O=CCO: ΔE = 13.8 ± 0.5 kcal/mol, barrier 54.4 ± 0.7 kcal/mol
→ CC(=N)O/C=C/O: ΔE = -11.8 ± 0.5 kcal/mol, barrier 59.2 ± 0.5 kcal/mol  ([1,3] hydrogen shift)
→ C=C(N)OCC=O: ΔE = -9.3 ± 0.5 kcal/mol, barrier 63.8 ± 0.5 kcal/mol  ([1,3] hydrogen shift)
→ C#CN.O=CCO: ΔE = 27.9 ± 0.5 kcal/mol, barrier 64.7 ± 0.5 kcal/mol

From CC1CC1=C=CCC(=O)S
→ CC1CC1=C=CCC(O)=S: ΔE = 2.0 ± 0.7 kcal/mol, barrier 31.4 ± 0.7 kcal/mol  ([1,3] hydrogen shift)
→ C=C/C=C1\CC1C.O=C=S: ΔE = -19.8 ± 0.7 kcal/mol, barrier 33.8 ± 0.7 kcal/mol
→ C=CCC#CCCC(=O)S: ΔE = -14.4 ± 0.7 kcal/mol, barrier 42.2 ± 0.7 kcal/mol
→ C[C@@H]1C/C1=C1/C[C@H]1C(=O)S: ΔE = 4.2 ± 0.7 kcal/mol, barrier 66.5 ± 0.7 kcal/mol
→ C[C@@H]1C/C1=C1\C=C[C@H](S)O1: ΔE = -8.3 ± 0.7 kcal/mol, barrier 70.1 ± 0.7 kcal/mol
→ CC=C=C1CC1C.O=C=S: ΔE = -7.3 ± 0.7 kcal/mol, barrier 70.4 ± 0.7 kcal/mol

From CNC(C)(Br)C(=O)N(C)C
→ C/[NH+]=C(/C)C(=O)N(C)C.[Br-]: ΔE = 2.4 ± 0.8 kcal/mol, barrier 11.8 ± 0.8 kcal/mol  (dissociation)
→ C/N=C(\C)C(=O)[NH+](C)C.[Br-]: ΔE = 14.9 ± 0.8 kcal/mol, barrier 26.3 ± 0.7 kcal/mol  (loss of bromide)

From O=C=C1N=C[C]N1
→ O=C=C1N=CC=N1: ΔE = -43.4 ± 0.5 kcal/mol, barrier 39.3 ± 0.5 kcal/mol  ([1,2] hydrogen shift)
→ O=CC12N=CC1=N2: ΔE = 28.2 ± 2.1 kcal/mol, barrier 74.5 ± 2.1 kcal/mol
→ O=C=C1N=C=CN1: ΔE = 16.3 ± 2.2 kcal/mol, barrier 85.8 ± 0.5 kcal/mol  ([1,2] hydrogen shift)

From C=CN=C=O.C=CNS
→ O=C1CC(NS)CC=N1: ΔE = -26.9 ± 0.6 kcal/mol, barrier 19.6 ± 0.6 kcal/mol  ([4+2] cycloaddition)
→ O=C1N=CCCC1NS: ΔE = -27.5 ± 0.6 kcal/mol, barrier 26.6 ± 0.7 kcal/mol  ([4+2] cycloaddition)
→ C=CNSC(=O)/N=C\C: ΔE = -17.8 ± 0.6 kcal/mol, barrier 32.0 ± 0.6 kcal/mol  (addition)
→ C=CN(S)C(=O)/N=C\C: ΔE = -19.4 ± 0.6 kcal/mol, barrier 34.2 ± 0.6 kcal/mol  (addition)
→ C=C=NC(=O)CCNS: ΔE = -2.9 ± 0.6 kcal/mol, barrier 34.5 ± 0.7 kcal/mol  (addition)
→ C=CNC(=O)C/C=N\S: ΔE = -24.9 ± 0.7 kcal/mol, barrier 35.2 ± 0.7 kcal/mol  (addition)
→ CC(C/C=N\S)N=C=O: ΔE = -29.9 ± 0.6 kcal/mol, barrier 37.0 ± 0.6 kcal/mol  (addition)
→ C=C/N=C(/O)C/C=N\S: ΔE = -10.9 ± 0.6 kcal/mol, barrier 42.8 ± 0.6 kcal/mol  (addition)

From CC=C=C=CS.CO[SiH3]
→ C/C=C\C(=C/S)[SiH2]OC: ΔE = -54.6 ± 0.6 kcal/mol, barrier 37.8 ± 0.7 kcal/mol  (addition)
→ CO[SiH2]C(C)C#CCS: ΔE = -37.5 ± 0.7 kcal/mol, barrier 38.5 ± 0.6 kcal/mol  (addition)
→ CCC#CC(S)[SiH2]OC: ΔE = -38.6 ± 0.6 kcal/mol, barrier 41.0 ± 0.7 kcal/mol  (addition)

From N=C(F)C1(F)CCS1
→ F.N#CC1(F)CCS1: ΔE = 8.0 ± 0.6 kcal/mol, barrier 54.4 ± 0.6 kcal/mol  (loss of hydrogen fluoride)
→ F.N=C(F)C1=CCS1: ΔE = 13.1 ± 0.6 kcal/mol, barrier 58.8 ± 0.6 kcal/mol  (loss of hydrogen fluoride)
→ N/C(F)=C(/F)CC=S: ΔE = 15.8 ± 0.6 kcal/mol, barrier 70.3 ± 2.1 kcal/mol

From CC(C)(O)C#CC=O
→ CC1(C)OC1=C=CO: ΔE = 22.0 ± 0.3 kcal/mol, barrier 56.0 ± 0.4 kcal/mol
→ C=C(C)C#CC=O.O: ΔE = 11.2 ± 0.3 kcal/mol, barrier 70.7 ± 0.3 kcal/mol  (loss of water)
→ CC1(C)O/C1=C/C=O: ΔE = -6.2 ± 0.3 kcal/mol, barrier 78.3 ± 0.3 kcal/mol
→ C#CC(C)(C)O.[C-]#[O+]: ΔE = -0.4 ± 0.3 kcal/mol, barrier 82.4 ± 0.3 kcal/mol  (loss of carbon monoxide)
→ C.CC(=O)C#CC=O: ΔE = 11.1 ± 0.3 kcal/mol, barrier 91.5 ± 0.3 kcal/mol  (loss of methane)